Isomers, calculated energies in eV (gas phase, electronic energies; best shapes found; from a machine-learned potential, ±0.03 eV)

| isomer | energy |
|---|---|
| CSC(=O)C=O | 0.00 |
| COC(=S)C=O | 0.55 |
| C=[S+]/C(O)=C/[O-] | 1.56 |

---

| isomer | energy |
|---|---|
| NC(=O)C(=O)C=O | 0.00 |
| NC(=O)OC=C=O | 0.29 |
| O=C1NC(O)C1=O | 0.42 |
| N=C(O)C(=O)C=O | 0.52 |
| N=C1OC(O)C1=O | 1.01 |
| NC(=C=O)OC=O | 1.12 |
| N=C1OC1(O)C=O | 1.56 |

---

| isomer | energy |
|---|---|
| CN/C=C/C(C)=S | 0.00 |
| C/N=C/C=C(\C)S | 0.26 |
| CNC=C=C(C)S | 1.09 |
| C[NH2+]C=C=C(C)[S-] | 2.25 |

---

| isomer | energy |
|---|---|
| C=CC(N)(Cl)CC(=N)O | 0.00 |
| C[C@@H]1[C@@H](C(=N)O)[C@]1(N)Cl | 0.26 |
| C=CC(N)(Cl)/C=C(/N)O | 0.26 |
| C[C@@H]1[C@@H](C(=N)O)[C@@]1(N)Cl | 0.30 |

---

| isomer | energy |
|---|---|
| C=C(C=O)N(C)C | 0.00 |
| CC(=C=O)N(C)C | 0.43 |
| C=[N+](C)/C(C)=C/[O-] | 0.86 |

---

| isomer | energy |
|---|---|
| COC(=O)C(=O)C(=O)CCl | 0.00 |
| COC(=O)C(=O)/C(O)=C\Cl | 0.10 |
| COC1(O)O/C(=C\Cl)C1=O | 1.10 |
| COC(=O)C1(O)O/C1=C/Cl | 1.27 |

---

| isomer | energy |
|---|---|
| CC1C=C(P(C)C)C(=O)O1 | 0.00 |
| C=C1CC(P(C)C)C(=O)O1 | 0.18 |
| CP(C)C1=C(O)CC(=O)C1 | 0.35 |
| CC(=O)CC(=C=O)P(C)C | 0.80 |
| CP(C)[C@@]12C[C@]1(C)OC2=O | 1.30 |
| C=P(C)=C(C=O)CC(C)=O | 1.98 |

---

| isomer | energy |
|---|---|
| CC1=CCN=C1CBr | 0.00 |
| CC1=C(CBr)N=CC1 | 0.12 |
| CC1C=CN=C1CBr | 0.19 |
| C=C1CCN=C1CBr | 0.23 |

---

| isomer | energy |
|---|---|
| C=C/C=C(\O)C(=O)Cl | 0.00 |
| O=C(Cl)C(=O)C1CC1 | 0.26 |
| O=C(Cl)C(O)=C1CC1 | 0.93 |
| O=C(Cl)[C@@]1(O)[C@@H]2C[C@@H]21 | 1.46 |
| O=C1[C@@H]2CCO[C@]12Cl | 1.68 |

---

| isomer | energy |
|---|---|
| O=C1c2ccsc2CC1F | 0.00 |
| O=C/C(F)=C/c1cccs1 | 0.64 |
| O=C1C(F)=C[C@@H]2SC=C[C@H]12 | 0.67 |
| O=C/C(F)=C\c1cccs1 | 0.83 |
| O=C=C(F)Cc1cccs1 | 1.49 |
| O=C=C(F)/C=C1/C=CCS1 | 1.98 |
| O=C=C(F)/C=C1\C=CCS1 | 2.02 |
| O=C1[C@@H]2C=C[C@@]3(C[C@@]13F)S2 | 3.02 |
| FC1=C2O[C@@H]3C=C[C@@]2(C1)S3 | 3.24 |
| C=C1SC=CC1OC#CF | 4.36 |